Calculated reaction path (electronic energies, gas phase; ±0.6 kcal/mol)

C=CC1=C=CCNO1 → C#CC(=O)C=C.C=N (retro-[4+2] cycloaddition)

15
reactant, positions in Å
C -1.49 -1.47 1.81
C -1.59 -0.40 1.01
C -0.67 -0.10 -0.06
C -0.64 0.99 -0.86
C 0.49 1.49 -1.36
C 1.68 0.87 -0.67
N 1.53 -0.59 -0.80
O 0.27 -1.08 -0.31
H -0.69 -2.19 1.68
H -2.20 -1.64 2.60
H -2.39 0.32 1.14
H 0.59 2.04 -2.29
H 1.73 1.12 0.39
H 2.63 1.10 -1.14
H 1.50 -0.81 -1.79

15
transition state, 14.8 kcal/mol above the reactant
C -1.63 -1.50 1.78
C -1.64 -0.44 0.97
C -0.77 -0.33 -0.20
C -0.66 0.86 -0.95
C 0.44 1.44 -1.33
C 1.75 0.89 -0.61
N 1.90 -0.51 -0.64
O -0.00 -1.26 -0.55
H -0.97 -2.33 1.57
H -2.26 -1.55 2.65
H -2.29 0.41 1.16
H 0.57 2.18 -2.10
H 1.78 1.25 0.42
H 2.57 1.34 -1.18
H 1.95 -0.80 -1.62

15
product, -29.4 kcal/mol relative to the reactant
C -1.56 -1.81 1.13
C -1.55 -0.56 0.66
C -0.76 -0.22 -0.54
C -0.84 1.17 -0.97
C -0.91 2.33 -1.31
C 2.68 0.50 -0.27
N 2.49 -0.35 0.66
O -0.07 -1.02 -1.15
H -0.98 -2.58 0.63
H -2.12 -2.08 2.01
H -2.11 0.23 1.13
H -0.96 3.34 -1.62
H 3.32 1.36 -0.06
H 2.24 0.43 -1.26
H 1.88 -1.09 0.32

Bond lengths, start to saddle to product (Å; atoms in order): C5–C6 1.51, 1.59, 4.16; N7–O8 1.44, 2.05, 3.21